Computed reactions and barriers (gas phase, electronic energies; reactants and products apart)

FCCC[OH:3].O=C(S)[C:2](F)=[CH2:1] → O=C(S)[CH:2](F)[CH2:1][O:3]CCCF (addition): broken O3-H4; formed C1-O3, C2-H4; ΔE = -14.0 ± 0.8 kcal/mol, barrier 49.0 ± 0.8 kcal/mol

FC(C(S)=[O:2])=[CH2:1].OC[CH2:3]CF → OC[CH:3](CF)[CH2:1]/C(F)=C(/S)[OH:2] (addition): broken C3-H4; formed C1-C3, O2-H4; ΔE = -7.2 ± 0.8 kcal/mol, barrier 62.7 ± 0.8 kcal/mol

FC(C(S)=[O:2])=[CH2:1].O[CH2:3]CCF → O[CH:3](CCF)[CH2:1]/C(F)=C(/S)[OH:2] (addition): broken C3-H4; formed C1-C3, O2-H4; ΔE = -7.9 ± 0.8 kcal/mol, barrier 64.5 ± 0.8 kcal/mol

FC(C(S)=[O:2])=[CH2:1].OCC[CH2:3]F → OCC[CH:3](F)[CH2:1]/C(F)=C(/S)[OH:2] (addition): broken C3-H4; formed C1-C3, O2-H4; ΔE = -6.9 ± 0.8 kcal/mol, barrier 64.6 ± 0.8 kcal/mol


C=C=[C:1]1[C@@H:2](N)[O:3][C@@H:4]1N → C=C=[C:1]=[CH:4]N.N[CH:2]=[O:3] (retro-[2+2] cycloaddition): broken C1-C2, O3-C4; ΔE = -0.6 ± 0.6 kcal/mol, barrier 39.6 ± 0.6 kcal/mol

N[C@H]1O[C@H:3]([NH2:4])[C:2]1=C=[CH2:1] → NC(O[CH:3]=[NH:4])[C:2]#C[CH3:1] (rearrangement): broken C2-C3, N4-H5; formed C1-H5; ΔE = -13.6 ± 0.6 kcal/mol, barrier 50.9 ± 0.6 kcal/mol

N[C@H]1O[C@H:2]([NH2:3])C1=C=[CH2:1] → NC1O[CH:2]=C1C#[CH:1].[NH3:3] (loss of ammonia): broken C1-H4, C2-N3; formed N3-H4; ΔE = +19.9 ± 0.6 kcal/mol, barrier 57.7 ± 0.6 kcal/mol

C=C=C1[C@@H](N)[O:3][C@@H:1]1[NH2:2] → C=C=C(C(N)[OH:3])[CH:1]=[NH:2] (rearrangement): broken C1-O3, N2-H4; formed O3-H4; ΔE = -15.3 ± 0.6 kcal/mol, barrier 58.9 ± 0.6 kcal/mol

C=[C:1]=C1[C@@H:2](N)[O:3][C@@H:4]1N → C=[CH:1]/C(=[CH:2]\N)[C:4](N)=[O:3] (rearrangement): broken C2-O3, C4-H5; formed C1-H5; ΔE = -54.4 ± 0.6 kcal/mol, barrier 60.9 ± 2.1 kcal/mol